NC/C=C\C=O with 7 partners: lowest calculated barriers found (gas phase, electronic energies; relative to separate molecules; products in contact; ±0.6 kcal/mol)

| partner | products | barrier (kcal/mol) | reaction energy (kcal/mol) |
|---|---|---|---|
| hydrogen bromide | OC1C=CC[NH2+]1.[Br-] | -1.5 | -23.0 |
| nitrone | CN1C[C@H](C=O)[C@H](CN)O1 | 7.1 | -30.9 |
| formonitrile oxide | NC[C@H]1ON=C[C@H]1C=O | 9.6 | -46.1 |
| isoprene | CC1=CC[C@H](CN)[C@H](C=O)C1 | 20.7 | -44.3 |
| 1-methoxybutadiene | CO[C@H]1C=CC[C@@H](C=O)[C@H]1CN | 21.1 | -38.9 |
| methylamine | NCC(/C=C\O)CN | 49.2 | -19.0 |
| dimethylamine | CN(C)C(C=O)CCN | 49.5 | -19.3 |